Loss of methanol, calculated (gas phase, electronic energies; products apart; closed-shell steps only; ±0.6 kcal/mol)

barrier, reaction energy in kcal/mol
COC(N)(F)C(C)C → CC(C)=C(N)F.CO: 71.3, 26.8
COC(C)(Cl)SCCS → C=C(Cl)SCCS.CO: 73.0, 22.9
CO[C@@]1(P)ON[C@H]1C → CC1NOC1=P.CO: 50.0, 15.4
COC(C)(C)C(=O)CCl → C=C(C)C(=O)CCl.CO: 67.2, 15.4
COC(=S)C(C)(O)S → CC1(O)SC1=S.CO: 52.8, 28.1
C=CCC(=O)OC(=O)CC(=O)OC → C=CCC(=O)OC(=O)C=C=O.CO: 70.5, 34.9
COCCC(=O)OC(=O)CN → C=CC(=O)OC(=O)CN.CO: 58.3, 17.9
CC[C@@](C)(SCF)[C@H](S)OC → CCC(C)(C=S)SCF.CO: 43.0, 16.5
C#CCC(=O)OC(=O)CC(=O)OC → C#CCC(=O)OC(=O)C=C=O.CO: 66.8, 34.8
C=CC(C)P(C)OC → C=C/C(C)=P/C.CO: 66.7, 31.1